Computed reactions, easiest found (gas phase, electronic energies; relative to separate molecules; products apart, ions in contact; closed-shell steps only; from a machine-learned potential)

Start: C=C=CC(=C)C.CC(=O)O
* C=C(C)CC(=C)OC(C)=O, barrier 147 ± 2 kJ/mol   ΔE -97 ± 2 kJ/mol  (addition)
* C=C=CC(C)COC(C)=O, barrier 178 ± 2 kJ/mol   ΔE -42 ± 2 kJ/mol  (addition)
* C=C=CC(=C)CC(C)(O)O, barrier 180 ± 2 kJ/mol   ΔE 10 ± 2 kJ/mol  (addition)
* C#CC(C(=C)C)C(C)(O)O, barrier 192 ± 2 kJ/mol   ΔE 26 ± 2 kJ/mol  (addition)
* C=C=CC(C)(C)OC(=C)O, barrier 194 ± 2 kJ/mol   ΔE 64 ± 2 kJ/mol  (addition)

---

Start: CC(O)C(N)=O
* C[C@@H]1O[C@]1(N)O, barrier 199 ± 2 kJ/mol   ΔE 132 ± 2 kJ/mol
* CC(O)C(=N)O, barrier 200 ± 2 kJ/mol   ΔE 52 ± 2 kJ/mol  ([1,3] hydrogen shift)
* CC=O.N.[C-]#[O+], barrier 248 ± 2 kJ/mol   ΔE 125 ± 2 kJ/mol
* C/C(O)=C(/N)O, barrier 297 ± 2 kJ/mol   ΔE 106 ± 2 kJ/mol  ([1,3] hydrogen shift)
* C=CC(N)=O.O, barrier 298 ± 2 kJ/mol   ΔE 66 ± 2 kJ/mol  (loss of water)
* CCO.N=C=O, barrier 370 ± 2 kJ/mol   ΔE 83 ± 2 kJ/mol  (loss of ethanol)
* C.NC(=O)C=O, barrier 376 ± 2 kJ/mol   ΔE 65 ± 2 kJ/mol  (loss of methane)

---

Start: C=C=CC1CO1.C=COC
* C#C[C@@H]([C@@H](C)OC)[C@H]1CO1, barrier 161 ± 2 kJ/mol   ΔE -89 ± 2 kJ/mol  (addition)

---

Start: C[C@@H]1CC([C@@](C)(N)Cl)=C1N
* C/C(N)=C1\CC(C)C1=[NH2+].[Cl-], barrier 65 ± 3 kJ/mol   ΔE 15 ± 3 kJ/mol  (dissociation)
* C=C(/C(N)=C\C)C(C)(N)Cl, barrier 170 ± 3 kJ/mol   ΔE 1 ± 3 kJ/mol  (ring opening)

---

Start: C[Si](C)(C)CC(O)Oc1ccccc1
* C[Si](C)(C)/C=C/O.Oc1ccccc1, barrier 236 ± 4 kJ/mol   ΔE 74 ± 4 kJ/mol
* C[Si](C)(C)CC(=O)O.c1ccccc1, barrier 391 ± 4 kJ/mol   ΔE -53 ± 4 kJ/mol

---

Start: C=C=CC=C.C=CC(=C)C
* C=C1C=CCC(C(=C)C)C1, barrier 86 ± 2 kJ/mol   ΔE -235 ± 2 kJ/mol  ([4+2] cycloaddition)
* C=C(C)C1CCC=CC1=C, barrier 93 ± 2 kJ/mol   ΔE -234 ± 2 kJ/mol  ([4+2] cycloaddition)
* C=CC1CC=C(C)CC1=C, barrier 93 ± 2 kJ/mol   ΔE -218 ± 2 kJ/mol  ([4+2] cycloaddition)
* C=CC1(C)CC=CC(=C)C1, barrier 96 ± 2 kJ/mol   ΔE -230 ± 2 kJ/mol  ([4+2] cycloaddition)

---

Start: CC(C)=C(F)S.CN/C(O)=C\F
* CC(C)=C(F)S.CNC(=O)CF, barrier 22 ± 4 kJ/mol   ΔE -126 ± 4 kJ/mol
* CNC(O)(CF)C(C)(C)C(F)=S, barrier 49 ± 4 kJ/mol   ΔE -124 ± 4 kJ/mol  (addition)
* CNC(=O)[C@@H](F)[C@](F)(S)C(C)C, barrier 92 ± 4 kJ/mol   ΔE -230 ± 4 kJ/mol  (addition)
* CN/C(=C\F)OC(F)(S)C(C)C, barrier 205 ± 4 kJ/mol   ΔE -73 ± 4 kJ/mol  (addition)

---

Start: C=C=C.c1ccncc1
* C=C1C[C@@H]2C=C[C@H]1C=N2, barrier 126 ± 3 kJ/mol   ΔE -72 ± 3 kJ/mol  ([4+2] cycloaddition)
* C=C1C[C@@H]2C=C[C@H]1N=C2, barrier 128 ± 3 kJ/mol   ΔE -70 ± 3 kJ/mol  ([4+2] cycloaddition)
* C#CCC1C=CC=CN1, barrier 176 ± 3 kJ/mol   ΔE 28 ± 3 kJ/mol  (addition)
* C=C1CN2C=CC1C=C2, barrier 181 ± 3 kJ/mol   ΔE 12 ± 3 kJ/mol  ([4+2] cycloaddition)
* C=C1CC2C=CN1C=C2, barrier 183 ± 3 kJ/mol   ΔE 11 ± 3 kJ/mol  ([4+2] cycloaddition)
* C#CCC1C=CN=CC1, barrier 216 ± 3 kJ/mol   ΔE 36 ± 3 kJ/mol  (addition)
* C#CCC1CC=CC=N1, barrier 217 ± 3 kJ/mol   ΔE 30 ± 3 kJ/mol  (addition)
* C#CCC1C=CC=NC1, barrier 223 ± 3 kJ/mol   ΔE 39 ± 3 kJ/mol  (addition)